Computed barriers and reaction energies (electronic energies, gas phase; products apart; closed-shell steps only; machine-learned potential, ±3 kJ/mol)

reactant: CC(C)=NCC([N:3](C)[NH:2][CH3:1])=[S:4]
product: CC(C)=NC/C(=[N:3]\C)[SH:4].[CH2:1]=[NH:2]
bonds: broken C1-H5, N2-N3; formed S4-H5
reaction energy: +56 kJ/mol
barrier: 209 kJ/mol

reactant: CC(C)=NCC([N:3](C)[NH:2][CH3:1])=[S:4]
product: CC(C)=NC/C(=[N:3]/C)[SH:4].[CH2:1]=[NH:2]
bonds: broken C1-H5, N2-N3; formed S4-H5
reaction energy: +35 kJ/mol
barrier: 253 kJ/mol

reactant: CNN(C)C(=S)[CH2:1][N:2]=C(C)C
product: CNN(C)/C([S-])=[CH:1]/[NH+:2]=C(C)C
bonds: broken C1-H3; formed N2-H3
reaction energy: +46 kJ/mol
barrier: 288 kJ/mol